Loss of propene, calculated (electronic energies, gas phase; products apart; closed-shell steps only; machine-learned potential, ±3 kJ/mol)

barrier, reaction energy in kJ/mol
C=CCS/C=C/C | C=CC.CC=C=S | 197 | 93
C=CCS/C=C/C(N)=O | C=CC.NC(=O)C=C=S | 184 | 95
C=CCS/C=C\C1CC1 | C=CC.S=C=CC1CC1 | 195 | 93
C=CCS/C=C/CF | C=CC.FCC=C=S | 194 | 94
C=CC[C@H](NO)[C@@H]1CCP1O | C=CC.O/N=C\C1CCP1O | 399 | 42
C=CCS/C=C/C(C)=O | C=CC.CC(=O)C=C=S | 184 | 87